Calculated barriers (gas phase, no zero-point energy; relative to separate molecules; closed-shell steps only)

Start: C/C(F)=C1/CC(=O)C1F

| product | barrier (kcal/mol) | kind |
|---|---|---|
| C=C(F)[C@@]12C[C@@]1(O)[C@@H]2F | 50.8 ± 0.6 |  |
| C=C=O.CC(F)=C=CF | 69.5 ± 0.6 | retro-[2+2] cycloaddition |
| C=C=C1CC(=O)C1F.F | 75.0 ± 0.6 | loss of hydrogen fluoride |
| C/C(F)=C1/CC(O)=C1F | 75.3 ± 0.6 |  |
| C/C(F)=C1/C=C(O)C1F | 78.2 ± 0.6 |  |

* * *

Start: CONC(C)(C)C(C)=O

| product | barrier (kcal/mol) | kind |
|---|---|---|
| C=C=O.CC(C)=N.CO | 69.4 ± 0.6 |  |
| C=C(O)C(C)(C)NOC | 71.0 ± 0.6 | [1,3] hydrogen shift |
| CNC(C)(OC)C(C)=O | 79.3 ± 0.6 |  |
| CC1(O)CONC1(C)C | 83.7 ± 0.6 |  |
| CC(=N)C(C)=O.COC | 87.0 ± 0.6 |  |

* * *

Start: C/C=N/SC.N=C1CCN1N

| product | barrier (kcal/mol) | kind |
|---|---|---|
| CSNC(C)/N=C1\CCN1N | 36.6 ± 0.8 | addition |

* * *

Start: CCP(C)C(C)SC

| product | barrier (kcal/mol) | kind |
|---|---|---|
| C=CP(C)CC.CS | 65.9 ± 2.1 | loss of methanethiol |
| CC=P(C)(CC)SC | 71.9 ± 2.1 | [1,2] shift of a group |
| CCP(SC)C(C)C | 74.6 ± 0.6 |  |
| C=C.CPC(C)SC | 77.8 ± 2.1 | loss of ethylene |

* * *

Start: C#CC(S)CC

| product | barrier (kcal/mol) | kind |
|---|---|---|
| CCC=C=CS | 56.4 ± 0.5 | [1,3] shift of a group |
| C=C.C=C=CS | 59.3 ± 0.4 | loss of ethylene |
| C=C1SC1CC | 60.8 ± 0.4 |  |
| C#CC=S.CC | 82.8 ± 0.4 | loss of ethane |

* * *

Start: C=C1OC=C(C)N1CF

| product | barrier (kcal/mol) | kind |
|---|---|---|
| C#CN(CF)C(C)C=O | 90.9 ± 0.6 |  |
| C=C1OC=C([CH2-])[NH+]1CF | 91.4 ± 0.6 | [1,3] hydrogen shift |